Isomers by computed energy, kJ/mol (gas phase, no zero-point energy; best shapes found; from a machine-learned potential)

isomer,energy
C=NC1=NC(C)SC1,0
C=NC1=NCCSC1,23 ± 2
C/N=C1/CSC2CN12,89 ± 2
CNC1=CSC2CN12,105 ± 2
CN1C/C1=N\CC=S,208 ± 2
CN1CC2N=C1CS2,302 ± 9

isomer,energy
CS(=O)OC(=O)CC(=O)O,0
CS(=O)OC(=O)C=C(O)O,37 ± 3
CS(=O)O/C(O)=C/C(=O)O,44 ± 3
[CH2-][S+](O)OC(=O)CC(=O)O,126 ± 3

isomer,energy
O=C(O)CC(=O)OC(F)(F)F,0
O=C(O)/C=C(\O)OC(F)(F)F,31 ± 3
O=C(C=C(O)O)OC(F)(F)F,33 ± 3
O=C(O)/C=C(/O)OC(F)(F)F,82 ± 3

isomer,energy
CCCBN(C)[SiH]=N,0
CCB1C[SiH2]NN1C,5 ± 2
C=NB(CCC)[SiH2]N,26 ± 2
CCCB1[SiH2]NN1C,140 ± 2
C=[N+]1N[SiH2][BH-]1CCC,204 ± 2